Calculated reactions (electronic energies, gas phase; products apart; machine-learned potential, ±0.02 eV)

C=C[C:1](CCl)([CH3:2])[Cl:3]>>C=C[C:1](CCl)=[CH2:2].[ClH:3]
broken C1–Cl3, C2–H4; formed Cl3–H4
Ea = 2.30 eV; ΔE 0.74 eV

C=[CH:1][C:2](C)(CCl)[Cl:3]>>C=[C:1]=[C:2](C)CCl.[ClH:3]
broken C1–H4, C2–Cl3; formed Cl3–H4
Ea = 2.88 eV; ΔE 1.25 eV

C=[CH:1][C:2](C)(Cl)[CH2:3][Cl:4]>>C=[CH:1][CH2:3][C:2](C)(Cl)[Cl:4]
broken C1–C2, C3–Cl4; formed C1–C3, C2–Cl4
Ea = 3.15 eV; ΔE 0.04 eV

CC(Cl)([CH:2]=[CH2:1])[CH2:3][Cl:4]>>C[C@@]1(Cl)[C@H:2]([CH2:1][Cl:4])[CH2:3]1
broken C3–Cl4; formed C1–Cl4, C2–C3
Ea = 3.19 eV; ΔE 0.27 eV

C=C[C:1](Cl)([CH3:2])[CH2:3][Cl:4]>>C=C[C:1](Cl)([CH2:3][CH3:2])[Cl:4]
broken C1–C2, C3–Cl4; formed C1–Cl4, C2–C3
Ea = 3.37 eV; ΔE 0.13 eV


FC/C(=C/[CH2:2][Cl:3])[OH:1]>>FCC(C=[CH2:2])=[O:1].[ClH:3]
broken O1–H4, C2–Cl3; formed Cl3–H4
Ea = 0.94 eV; ΔE 0.42 eV

O/[C:1](=C\[CH2:2][Cl:3])CF>>O[C:1](C=[CH2:2])(CF)[Cl:3]
broken C2–Cl3; formed C1–Cl3
Ea = 2.03 eV; ΔE 0.09 eV

FC/C(=[CH:1]/CCl)[OH:2]>>FCC([CH2:1]CCl)=[O:2]
broken O2–H3; formed C1–H3
Ea = 2.69 eV; ΔE -0.38 eV

FC/C(=C/[CH2:2]Cl)[OH:1]>>FCC(/C=[CH:2]\Cl)=[O:1].[H:3][H:4]
broken O1–H3, C2–H4; formed H3–H4
Ea = 2.99 eV; ΔE 1.33 eV

O/C(=C\[CH2:2]Cl)[CH2:1][F:3]>>OC(/C=[CH:2]/Cl)=[CH2:1].[FH:3]
broken C1–F3, C2–H4; formed F3–H4
Ea = 3.43 eV; ΔE 0.38 eV